Calculated barriers (electronic energies, gas phase; relative to separate molecules)

CC1=C(F)OC1.CCC(=O)SS
* C/C=C(\O[C@@]1(C)CO[C@@H]1F)SS, Ea = 46.9 ± 0.8 kcal/mol

---

CCC1(C#CF)CO1
* CCC1=C=C(F)OC1, Ea = 50.2 ± 0.6 kcal/mol
* CCC(C#CF)C=O, Ea = 51.7 ± 2.1 kcal/mol
* C/C=C(\C#CF)CO, Ea = 59.4 ± 0.6 kcal/mol
* C/C=C(/C#CF)CO, Ea = 61.9 ± 0.6 kcal/mol
* CCC(=C=CF)C=O, Ea = 71.7 ± 0.6 kcal/mol

---

CC/N=C1\NS1.ClC1=NSS1
* CCN=C=[NH+]SS/N=C(\[S-])Cl, Ea = 8.1 ± 0.8 kcal/mol